Computed reactant, transition state and product (electronic energies, gas phase; from a machine-learned potential, ±1.4 kcal/mol)

C=C(O)[C@@]1(N)C[C@@]1(C)N → CC1(N)CC(N)=C(O)C1 ([1,3] shift of a group)

Reactant (Å):
C 0.144 -0.130 2.523
C -0.333 -0.571 1.358
O -0.704 -1.873 1.140
C -0.548 0.227 0.126
N -1.897 0.246 -0.389
C 0.261 1.480 -0.099
C 0.593 0.257 -0.893
C 0.266 0.200 -2.357
N 1.848 -0.384 -0.592
H 0.274 -0.792 3.369
H 0.397 0.910 2.648
H -0.622 -2.362 1.962
H -2.231 -0.702 -0.505
H -2.509 0.696 0.280
H 0.965 1.783 0.662
H -0.253 2.284 -0.605
H -0.700 0.653 -2.557
H 1.040 0.718 -2.922
H 0.235 -0.837 -2.697
H 1.785 -1.372 -0.812
H 2.059 -0.320 0.396

Transition state (Å), 42.0 kcal/mol above it:
C 0.114 -1.700 0.951
C -1.078 -1.006 0.763
O -2.248 -1.536 1.306
C -1.260 0.223 0.165
N -2.537 0.647 -0.200
C -0.145 1.192 -0.057
C 1.179 0.574 -0.291
C 1.445 -0.151 -1.560
N 2.282 1.065 0.391
H 0.181 -2.380 1.792
H 0.920 -1.697 0.245
H -2.130 -2.486 1.360
H -3.266 0.091 0.221
H -2.697 1.636 -0.079
H -0.103 1.886 0.794
H -0.399 1.803 -0.934
H 0.510 -0.403 -2.055
H 2.048 0.458 -2.245
H 1.993 -1.086 -1.402
H 3.140 1.132 -0.134
H 2.123 1.851 0.998

Product (Å), at -24.5 kcal/mol:
C 0.318 -1.056 0.769
C -1.133 -0.773 0.555
O -2.138 -1.639 0.914
C -1.361 0.445 0.059
N -2.598 0.993 -0.300
C -0.075 1.184 -0.131
C 1.005 0.069 -0.034
C 1.330 -0.430 -1.435
N 2.259 0.449 0.608
H 0.588 -1.002 1.829
H 0.628 -2.041 0.408
H -1.778 -2.524 0.967
H -3.372 0.472 0.085
H -2.683 1.969 -0.060
H 0.075 1.932 0.655
H -0.029 1.705 -1.091
H 0.420 -0.752 -1.940
H 1.785 0.366 -2.028
H 2.028 -1.265 -1.384
H 2.726 1.164 0.064
H 2.079 0.847 1.522

Bond lengths, start to saddle to product (Å; atoms in order): C4–C7 1.53, 2.51, 2.40; C1–C7 3.47, 2.80, 1.54